Calculated relative energies of isomers, kcal/mol (gas phase, electronic energies; best shapes found; machine-learned potential, ±0.7 kcal/mol)

COCC(=O)C(O)S(C)=O  0
COC/C([O-])=C(/O)[S+](C)O  19
[CH2-][S+]1OC(O)(COC)C1O  25
[CH2-][S+](O)C(O)C(=O)COC  30

---

CS(=O)(=O)C/C(O)=C(/O)C#N  0
CS(=O)(=O)CC(=O)C(O)C#N  2
CS(=O)(=O)/C=C(\O)C(O)C#N  7
CS(=O)(O)=CC(=O)C(O)C#N  29
C=S(=O)(O)CC(=O)C(O)C#N  48
C=S1(=O)CC(O)(C(O)C#N)O1  54

---

CC1COCC(=O)C1  0
C=C(C)CC(=O)CO  7
C=CCCC(=O)CO  10
O=C(CO)CC1CC1  16
OC/C(O)=C/C1CC1  26
O/C=C(/O)CC1CC1  30
OC1(CC2CC2)CO1  35

---

C[C@@]12CC[C@@H](C1)N[C@@]2(C)CO  0
C[C@@H]1CC[C@H]2COC[C@]2(C)N1  7
C=C1CC[C@@H](C)N[C@@]1(C)CO  12
C=C[C@@H](C)N[C@](C)(C=C)CO  36

---

C=C(CO)O[Si](C)(C)C  0
C[Si](C)(C)CC(=O)CO  7
C[Si](C)(C)/C=C(\O)CO  20

---

F[C@@H]1CO[C@]2(Br)NCN[C@H]12  0
C=N[C@@H]1[C@H](F)CO[C@@]1(N)Br  10
C/N=C/C(F)COC(=N)Br  17